Isomers, calculated energies in kcal/mol (gas phase, no zero-point energy; best shapes found; ±0.8 kcal/mol)

C=C/C(S)=C/[SiH2]C(N)C(C)C < CC(C)[C@@H](N)[SiH2]C1=C(S)[C@H]1C < CCC(S)=C=[SiH]C(N)C(C)C
0.0, 22.2, 24.8